Calculated reaction energies (electronic energies, gas phase; products apart; from a machine-learned potential, ±0.4 kcal/mol)

{
  "reactant": "CC(C)(C)C1COC1=O",
  "reactions_kcal_mol": [
    {
      "product": "C=CC(C)(C)C.O=C=O",
      "reaction_energy": -11.5,
      "type": "retro-[2+2] cycloaddition"
    },
    {
      "product": "C=O.CC(C)(C)C=C=O",
      "reaction_energy": 37.2,
      "type": "retro-[2+2] cycloaddition"
    },
    {
      "product": "CC(C)(C)C(=C=O)CO",
      "reaction_energy": 18.5
    },
    {
      "product": "CC(C)(C)C1CO1.[C-]#[O+]",
      "reaction_energy": 29.0,
      "type": "loss of carbon monoxide"
    },
    {
      "product": "CC(C)(C)C1=C(O)OC1",
      "reaction_energy": 34.0,
      "type": "[1,3] hydrogen shift"
    }
  ]
}

* * *

{
  "reactant": "C[C@H]1C(=O)[C@H](N)C[C@@H]1Br",
  "reactions_kcal_mol": [
    {
      "product": "C[C@@H]1[C@@H](Br)CC(=N)[C@H]1O",
      "reaction_energy": 5.8
    },
    {
      "product": "CC1=C(O)[C@H](N)C[C@@H]1Br",
      "reaction_energy": 4.3,
      "type": "[1,3] hydrogen shift"
    },
    {
      "product": "C/C=C(/O)C(N)/C=C/Br",
      "reaction_energy": 30.8
    }
  ]
}